[R]CC#N with imidazole (addition): calculated barriers for 8 substituents R (gas phase, no zero-point energy; relative to separate molecules; closed-shell steps only; lowest routes found; ±3 kJ/mol)

R = dihydroxyboryl: N#CCB(O)O.c1c[nH]cn1 → N=C(CB(O)O)n1ccnc1

R,barrier relative to R = H / kJ/mol,reaction energy / kJ/mol
acetoxy,-53,-41
cyclopropyl,-48,-35
H,0,-30
ethynyl,1,-41
mercapto,-19,-42
2-oxopropyl,-8,-28
allyl,-49,-31
dihydroxyboryl,0,-10
(R = H: 247 kJ/mol)